[1,3] hydrogen shift: 25 computed examples (electronic energies, gas phase; closed-shell steps only)

(barrier, reaction energy; kJ/mol)
CC(=O)NC1C=CCC=C1 | C=C(O)NC1C=CCC=C1 | 278 ± 3 | 105 ± 3
C[BH-]1[OH+]CCC1=S | C[BH-]1[OH+]CC=C1S | 243 ± 2 | -1 ± 2
CNCC(=O)C(F)C(C)=N | CN/C=C(/O)C(F)C(C)=N | 292 ± 3 | 42 ± 3
CC(=N)N(C=O)NC(C)=O | C=C(N)N(C=O)NC(C)=O | 286 ± 3 | 29 ± 3
CC/C=C/C(=O)NC | CC/C=C/C(O)=N\C | 189 ± 2 | 56 ± 2
C=C(C)CC(=S)C(C)N | C=C(C)C/C(S)=C(/C)N | 238 ± 3 | -16 ± 3
CCO/C=N/O | CCOCN=O | 337 ± 2 | 88 ± 2
CC1=C=NCC=C1N | Cc1cnccc1N | 219 ± 2 | -320 ± 2
CC/C(O)=C/C(N)S | CC/C(O)=C/C([NH3+])[S-] | 122 ± 2 | 64 ± 2
CC(=O)C[C@H]1C=C[C@H](C(N)=O)C=C1 | CC(=O)C[C@H]1C=C[C@H](C(=N)O)C=C1 | 205 ± 4 | 49 ± 4
CC(=N)N(C=O)NC(C)=O | C=C(O)NN(C=O)C(C)=N | 300 ± 3 | 96 ± 3
CNC1=NOCOC1Br | C/N=C1/NOCOC1Br | 224 ± 3 | 41 ± 3
C=CC/N=C(/CF)CC#N | C=CCN/C(=C/F)CC#N | 274 ± 3 | 9 ± 3
N#CO[C@@]12C[C@@H]1OC=C(O)O2 | N#CO[C@@]12C[C@@H]1OCC(=O)O2 | 231 ± 3 | -89 ± 3
CCN(C[SiH3])/C(N)=C/Cl | CC[NH+](C[SiH3])/C([NH-])=C/Cl | 198 ± 3 | 147 ± 3
CS(=O)C1C=CC(Br)C=C1 | C[S+](O)[C-]1C=CC(Br)C=C1 | 191 ± 3 | 72 ± 3
CCC(=O)ONSC | C/C=C(/O)ONSC | 323 ± 2 | 115 ± 2
C=N[C@@H]1N=C(C)[C@]1(C)F | C=N[C@@H]1NC(=C)[C@]1(C)F | 321 ± 3 | 19 ± 3
CN1C/C(=C/F)CC1=O | CN1C/C(=C/F)C=C1O | 310 ± 3 | 95 ± 3
CC1=NC(=O)CCC1 | C=C1CCCC(=O)N1 | 268 ± 2 | -31 ± 2
C/N=C1\OC=NC1O | CNc1ocnc1O | 339 ± 2 | -16 ± 2
C/C(C=O)=C/NP | C/C(=C/[O-])C[NH+]=P | 259 ± 9 | 144 ± 2
NC1C=CCC=C1 | NC1=CCCC=C1 | 474 ± 9 | -21 ± 2
CC(=O)C1(C)N=CN1 | C=C(O)C1(C)N=CN1 | 296 ± 2 | 53 ± 2
CC(=O)NC1C=CCC=C1 | C/C(O)=N\C1C=CCC=C1 | 193 ± 3 | 62 ± 3